Isomers by computed energy, eV (electronic energies, gas phase; best shapes found; machine-learned potential, ±0.03 eV)

isomer,energy
CN(/C=C/CS)C(N)=O,0.00
CN(C(N)=O)C1CCS1,0.01
CN(C(=N)O)C1CCS1,0.73
C[NH+](C(=N)[O-])C1CCS1,1.19

isomer,energy
C=CC1(C)CNC/C1=N\C,0.00
C=N[C@@]12CNC[C@]1(C)[C@H]2C,0.23
C/N=C1\CN2C[C@@]1(C)[C@@H]2C,0.53
C=CC(C)/C(CN=C)=N/C,0.71

isomer,energy
C/C=C/C(=C\C=O)ON=C=O,0.00
C/C=C\C(=C\C=O)ON=C=O,0.20
CC1C=C2ONC(=O)OC=C21,0.33
C=C/C=C(\C=C\O)ON=C=O,0.41
C[C@@H]1C=C(ON=C=O)[C@@H]1C=O,0.60

isomer,energy
CC(S)(CC(N)=O)C(=S)C=O,0.00
C[C@@]12CC(=O)NS[C@]1(CO)S2,0.01
CC1(S)CC(=O)NS/C1=C\O,0.02
CC(=O)NS/C(=C\O)C(C)=S,0.07
C[C@@]1(S)CC(=N)O[C@@H](O)C1=S,0.32
CC1(S)CC(O)=NS/C1=C\O,0.32
C=C1NS/C(=C(/C)S)C(O)O1,1.31